Lowest calculated barriers found (gas phase, electronic energies; products apart)

reactant: NC(O)CC1CCC1
product: N.O=CCC1CCC1
barrier: 42 ± 1 kcal/mol
reaction energy: +10 ± 1 kcal/mol

reactant: NC(O)CC1CCC1
product: N=CCC1CCC1.O
barrier: 54 ± 1 kcal/mol
reaction energy: +13 ± 1 kcal/mol

reactant: NC(O)CC1CCC1
product: N/C=C/C1CCC1.O
barrier: 62 ± 1 kcal/mol
reaction energy: +14 ± 1 kcal/mol

reactant: NC(O)CC1CCC1
product: N/C=C\C1CCC1.O
barrier: 63 ± 1 kcal/mol
reaction energy: +15 ± 1 kcal/mol

reactant: NC(O)CC1CCC1
product: C=C.C=CCC(N)O
barrier: 68 ± 2 kcal/mol
reaction energy: +21 ± 1 kcal/mol

reactant: NC(O)CC1CCC1
product: CC1CCC1.NC=O
barrier: 81 ± 1 kcal/mol
reaction energy: 0 ± 1 kcal/mol


reactant: CC(N)(O)c1ccc(N)cc1
product: CC(=O)c1ccc(N)cc1.N
barrier: 39 ± 1 kcal/mol
reaction energy: +2 ± 1 kcal/mol

reactant: CC(N)(O)c1ccc(N)cc1
product: C.NC(=O)c1ccc(N)cc1
barrier: 75 ± 1 kcal/mol
reaction energy: -8 ± 1 kcal/mol

reactant: CC(N)(O)c1ccc(N)cc1
product: CC(N)(O)C1=CCC(=N)C=C1
barrier: 82 ± 1 kcal/mol
reaction energy: +26 ± 1 kcal/mol

reactant: CC(N)(O)c1ccc(N)cc1
product: CC(=N)O.Nc1ccccc1
barrier: 90 ± 1 kcal/mol
reaction energy: +8 ± 1 kcal/mol


reactant: CC(=O)CC(N)(O)Br
product: Br.CC(=O)CC(N)=O
barrier: 12 ± 1 kcal/mol
reaction energy: -4 ± 1 kcal/mol

reactant: CC(=O)CC(N)(O)Br
product: C=C(C)O.NC(=O)Br
barrier: 34 ± 1 kcal/mol
reaction energy: +10 ± 1 kcal/mol

reactant: CC(=O)CC(N)(O)Br
product: CC(=O)CC(=O)Br.N
barrier: 39 ± 1 kcal/mol
reaction energy: +8 ± 1 kcal/mol

reactant: CC(=O)CC(N)(O)Br
product: CC(=O)CC(=N)Br.O
barrier: 60 ± 1 kcal/mol
reaction energy: +15 ± 1 kcal/mol


reactant: NCC(N)(O)CBr
product: Br.NCC(=O)CN
barrier: 40 ± 1 kcal/mol
reaction energy: +17 ± 1 kcal/mol

reactant: NCC(N)(O)CBr
product: N.NCC(=O)CBr
barrier: 44 ± 1 kcal/mol
reaction energy: +13 ± 1 kcal/mol

reactant: NCC(N)(O)CBr
product: N=C(CN)CBr.O
barrier: 56 ± 1 kcal/mol
reaction energy: +16 ± 1 kcal/mol

reactant: NCC(N)(O)CBr
product: NC/C(N)=C/Br.O
barrier: 61 ± 1 kcal/mol
reaction energy: +16 ± 1 kcal/mol

reactant: NCC(N)(O)CBr
product: CBr.NCC(N)=O
barrier: 67 ± 1 kcal/mol
reaction energy: +1 ± 1 kcal/mol

reactant: NCC(N)(O)CBr
product: CBr.N=C(O)CN
barrier: 82 ± 1 kcal/mol
reaction energy: +13 ± 1 kcal/mol

reactant: NCC(N)(O)CBr
product: CN.NC(=O)CBr
barrier: 86 ± 1 kcal/mol
reaction energy: +5 ± 1 kcal/mol


reactant: C#CC(N)(O)CCCO
product: C#CC(=O)CCCO.N
barrier: 41 ± 1 kcal/mol
reaction energy: +7 ± 1 kcal/mol

reactant: C#CC(N)(O)CCCO
product: C#CC(=N)CCCO.O
barrier: 53 ± 1 kcal/mol
reaction energy: +10 ± 1 kcal/mol

reactant: C#CC(N)(O)CCCO
product: C=C=C(N)O.C=CCO
barrier: 59 ± 1 kcal/mol
reaction energy: +25 ± 1 kcal/mol

reactant: C#CC(N)(O)CCCO
product: C#C/C(N)=C/CCO.O
barrier: 59 ± 1 kcal/mol
reaction energy: +8 ± 1 kcal/mol

reactant: C#CC(N)(O)CCCO
product: C=C1OC1(N)CCCO
barrier: 76 ± 1 kcal/mol
reaction energy: -2 ± 1 kcal/mol

reactant: C#CC(N)(O)CCCO
product: NC1(O)C=COCCC1
barrier: 78 ± 1 kcal/mol
reaction energy: -28 ± 1 kcal/mol


reactant: CC(C)C(N)(O)CC(=O)O
product: C=C(O)O.CC(C)C(=N)O
barrier: 48 ± 1 kcal/mol
reaction energy: +35 ± 1 kcal/mol

reactant: CC(C)C(N)(O)CC(=O)O
product: CC(C)/C(N)=C/C(=O)O.O
barrier: 53 ± 1 kcal/mol
reaction energy: +4 ± 1 kcal/mol

reactant: CC(C)C(N)(O)CC(=O)O
product: CC(C)C([NH3+])(O)/C=C(/[O-])O
barrier: 55 ± 1 kcal/mol
reaction energy: +37 ± 1 kcal/mol

reactant: CC(C)C(N)(O)CC(=O)O
product: CC(C)C(=N)CC(=O)O.O
barrier: 56 ± 1 kcal/mol
reaction energy: +13 ± 1 kcal/mol

reactant: CC(C)C(N)(O)CC(=O)O
product: CC(=O)O.CC(C)C(N)=O
barrier: 56 ± 1 kcal/mol
reaction energy: -3 ± 1 kcal/mol

reactant: CC(C)C(N)(O)CC(=O)O
product: CC(C)C(N)(O)C=C=O.O
barrier: 76 ± 1 kcal/mol
reaction energy: +37 ± 1 kcal/mol

reactant: CC(C)C(N)(O)CC(=O)O
product: CC(C)C(N)(O)C=C(O)O
barrier: 77 ± 1 kcal/mol
reaction energy: +20 ± 1 kcal/mol